Computed reactions and their energies (gas phase, no zero-point energy; reactants and products apart; closed-shell steps only)

C[C@@H](F)[C@@H:2](C=[CH2:1])[N:3]=[CH2:4] → CC(F)/[CH:2]=C/[CH3:1].[N:3]#[CH:4] (loss of hydrogen cyanide): broken C2–N3, C4–H5; formed C1–H5; ΔE = 0 ± 2 kJ/mol

C=C[C@@H:1](N=[CH2:2])[C@H:3](F)[CH3:4] → C=C/[CH:1]=N/[CH3:2].F[CH:3]=[CH2:4] (fragmentation): broken C1–C3, C4–H5; formed C2–H5; ΔE = +93 ± 2 kJ/mol

C=N[C@H:2](C=[CH2:1])[C@H:3](F)[CH3:4] → C=N/[CH:2]=C/[CH3:1].F[CH:3]=[CH2:4] (fragmentation): broken C2–C3, C4–H5; formed C1–H5; ΔE = +98 ± 2 kJ/mol

C=C[C@@H:1]([C@H](C)F)[N:2]=C → C=C[C-:1](C(C)F)[NH+:2]=C ([1,2] hydrogen shift): broken C1–H3; formed N2–H3; ΔE = +90 ± 2 kJ/mol

C=C[C@@H:1]([N:2]=C)[C@@H:3](C)F → C=C/[CH:1]=[C:3](\C)F.C=[NH:2] (fragmentation): broken C1–N2, C3–H4; formed N2–H4; ΔE = +69 ± 2 kJ/mol

C[C@@H](F)[C@H](N=[CH2:3])[CH:2]=[CH2:1] → C[C@@H](F)[C@@H]1N=[CH:3][C@H:2]1[CH3:1] (rearrangement): broken C3–H4; formed C1–H4, C2–C3; ΔE = -2 ± 2 kJ/mol

---

COC1([SH:1])NO1.FCCC[CH:3]=[CH2:2] → CO[C@]1([S:1][C@@H:3](CCCF)[CH3:2])NO1 (addition): broken S1–H4; formed S1–C3, H4–C2; ΔE = -102 ± 4 kJ/mol

COC1([SH:1])NO1.FCCC[CH:3]=[CH2:2] → CO[C@]1([S:1][C@H:3](CCCF)[CH3:2])NO1 (addition): broken S1–H4; formed S1–C3, H4–C2; ΔE = -103 ± 4 kJ/mol

---

F[CH2:1][O:2]C#[C:3]Cl → F[CH2:1][C:3](Cl)=C=[O:2] ([1,3] shift of a group): broken C1–O2; formed C1–C3; ΔE = -160 ± 2 kJ/mol

F[CH2:1]OC#[C:2]Cl → F/[CH:1]=[O+]\[C-]=[CH:2]\Cl ([1,4] hydrogen shift): broken C1–H3; formed C2–H3; ΔE = +138 ± 2 kJ/mol

Cl[C:3]#CO[CH2:2][F:1] → Cl/[C:3](=[C-]/[O+]=[CH2:2])[F:1] ([1,4] shift of a group): broken F1–C2; formed F1–C3; ΔE = +170 ± 2 kJ/mol

ClC#[C:4][O:3][CH2:2][F:1] → ClC#[C:4][F:1].[CH2:2]=[O:3] (loss of formaldehyde): broken F1–C2, O3–C4; formed F1–C4; ΔE = +104 ± 2 kJ/mol

---

Br[C:2]1=C(N=[O:1])OCCC1 → Br[C:2]12CCCOC1=N[O:1]2 (ring closure (ring of 4)): formed O1–C2; ΔE = +5 ± 9 kJ/mol

O=NC1=C(Br)[CH2:1][CH2:2][CH2:3][O:4]1 → O=NC(C(Br)=[CH2:1])=[O:4].[CH2:2]=[CH2:3] (retro-[4+2] cycloaddition): broken C1–C2, C3–O4; ΔE = +144 ± 9 kJ/mol

O=NC1=[C:1](Br)C[CH2:2][CH2:3][O:4]1 → O=NC([CH:1](Br)C[CH:2]=[CH2:3])=[O:4] (rearrangement): broken C2–H5, C3–O4; formed C1–H5; ΔE = +28 ± 9 kJ/mol

O=NC1=C(Br)C[CH2:1][CH2:2][O:3]1 → O=N/C(=C(\Br)C[CH:1]=[CH2:2])[OH:3] (rearrangement): broken C1–H4, C2–O3; formed O3–H4; ΔE = +28 ± 9 kJ/mol

Br[C:2]1=C(N=[O:1])OC[CH2:3]C1 → Br[C@@:2]12C[C@@H:3]1CO/C2=N\[OH:1] (rearrangement): broken C3–H4; formed O1–H4, C2–C3; ΔE = -31 ± 9 kJ/mol